Calculated barriers for different R in [R]C1C=CCC1 with ozone ([3+2] cycloaddition) (gas phase, electronic energies; relative to separate molecules; lowest routes found; machine-learned potential)

R = tert-butyl: CC(C)(C)C1C=CCC1.O=[O+][O-] → CC(C)(C)[C@H]1CC[C@@H]2OOO[C@H]12

| R | barrier (kJ/mol) | reaction energy (kJ/mol) |
|---|---|---|
| tert-butyl | 9 ± 2 | -244 ± 3 |
| carboxymethyl | 9 ± 2 | -249 ± 2 |
| trifluoromethyl | 2 ± 4 | -244 ± 5 |
| dimethylamino | 9 ± 4 | -253 ± 5 |
| acetyl | -1 ± 2 | -255 ± 3 |
| trifluoromethoxy | 13 ± 4 | -245 ± 5 |